Computed reactions, easiest found (electronic energies, gas phase; reactants and products apart; closed-shell steps only; machine-learned potential)

reactant: COC(CP)P(C)N
product: CO.CP(N)/C=C/P
barrier: 263 ± 2 kJ/mol
reaction energy: +58 ± 2 kJ/mol

reactant: COC(CP)P(C)N
product: COCC(P)P(C)N
barrier: 324 ± 2 kJ/mol
reaction energy: -7 ± 2 kJ/mol

reactant: COC(CP)P(C)N
product: C=P.COCP(C)N
barrier: 330 ± 9 kJ/mol
reaction energy: +104 ± 2 kJ/mol

reactant: COC(CP)P(C)N
product: C.CO/C(CP)=P\N
barrier: 393 ± 2 kJ/mol
reaction energy: +80 ± 2 kJ/mol

reactant: COC(CP)P(C)N
product: C=P.C[OH+][CH-]P(C)N
barrier: 404 ± 2 kJ/mol
reaction energy: +392 ± 2 kJ/mol

---

reactant: CB1C(C)N1C.C[Si]1(S)CCC1
product: CB(C)N(C)C(C)[Si]1(S)CCC1
barrier: 123 ± 4 kJ/mol
reaction energy: -166 ± 4 kJ/mol

reactant: CB1C(C)N1C.C[Si]1(S)CCC1
product: CB1CCC[Si@@](C)(S)[C@@H](C)N1C
barrier: 191 ± 4 kJ/mol
reaction energy: -251 ± 4 kJ/mol

reactant: CB1C(C)N1C.C[Si]1(S)CCC1
product: C.CB1C(C)[N+]1(C)[Si]1([S-])CCC1
barrier: 209 ± 4 kJ/mol
reaction energy: 0 ± 4 kJ/mol